Ring closure (ring of 4), calculated reaction energy (electronic energies, gas phase; closed-shell steps only; from a machine-learned potential)

reaction energy in kJ/mol
C=NC1=C(S)CCC1 | SC12CCCC1=NC2 | 81 ± 2
C=C(Cl)/N=C(/C)F | CC1(F)CC(Cl)=N1 | 16 ± 2
C=C1OC(C)OC(C)(C)C1=N | CC1OC2=C(NC2)C(C)(C)O1 | 115 ± 3
C=C=N/C(N)=C\CC | C=C1N=C(N)C1CC | -45 ± 2
C/C=C(\O)C(=O)C(C)OC | CO[C@@H](C)C1=C(O)[C@H](C)O1 | 145 ± 2
COC1=C=C(Cl)C(C)=CC1 | COC1=C2C(Cl)=C(C)C2C1 | 111 ± 3
C=C=C(S)C(N=S)=C(C)C | C=C1C(S)=C(N=S)C1(C)C | -64 ± 9
C=C(O)/C(O)=C\C | CC1CC(O)=C1O | 31 ± 1
C/C=C(\O)C(S)=C(N)N | CC1C(O)=C(S)C1(N)N | 57 ± 3
CC=C=C1N=CC1=O | C/C=C1\OC2=CN=C21 | 320 ± 2
CC(C)=C(N)C(O)=C=CCl | CC1(C)C(N)=C(O)/C1=C/Cl | -53 ± 3
C=C(/C(O)=C/C)C(C)(C)F | CC1CC(C(C)(C)F)=C1O | 16 ± 3